Lowest calculated barriers found (gas phase, electronic energies; products apart; machine-learned potential, ±0.6 kcal/mol)

# CC#COC(C)(O)NC

| product | barrier (kcal/mol) | reaction energy (kcal/mol) |
|---|---|---|
| CC=C=O.CNC(C)=O | 5.9 | -31.5 |
| C=C(O)NC.CC=C=O | 35.9 | -7.3 |
| CC#COC(C)=O.CN | 37.9 | +5.8 |
| CC#CO/C(C)=N\C.O | 55.4 | +15.7 |